Computed reactions, easiest found (gas phase, no zero-point energy; reactants and products apart; closed-shell steps only; machine-learned potential)

reaction, reaction energy, barrier (kcal/mol)
Br.COC(=O)/C=C/C(=O)O>>COC(=O)C(Br)C=C(O)O  1.3 ± 0.7  13.0 ± 0.7
Br.COC(=O)/C=C/C(=O)O>>CO/C(O)=C/C(Br)C(=O)O  4.5 ± 0.7  13.2 ± 0.7
Br.COC(=O)/C=C/C(=O)O>>COC(O)(Br)/C=C/C(=O)O  6.0 ± 0.7  18.1 ± 0.7
Br.COC(=O)/C=C/C(=O)O>>COC(=O)/C=C/C(O)(O)Br  6.5 ± 0.7  21.4 ± 0.7
Br.COC(=O)/C=C/C(=O)O>>CO.O=C(O)/C=C/C(=O)Br  14.2 ± 0.7  28.4 ± 0.7
Br.COC(=O)/C=C/C(=O)O>>COC(=O)/C=C/C(=O)Br.O  9.1 ± 0.7  29.9 ± 0.7
Br.COC(=O)/C=C/C(=O)O>>COC(=O)C(Br)CC(=O)O  -18.5 ± 0.7  40.8 ± 0.7
Br.COC(=O)/C=C/c1ccncc1>>COC(=O)CC(Br)c1ccncc1  -16.5 ± 0.9  34.4 ± 0.9
Br.COC(=O)/C=C/c1ccncc1>>COC(=O)/C=C/C1=CC=NC(Br)C1  8.2 ± 0.9  42.3 ± 1.0
Br.COC(=O)/C=C/c1ccncc1>>COC(=O)/C=C/[C@@H]1C=CN=C[C@H]1Br  16.9 ± 0.9  57.0 ± 1.0
C#[N+][O-].C=CC/C=C/C(=O)OC>>C=CC[C@@H]1ON=C[C@H]1C(=O)OC  -44.0 ± 0.9  11.7 ± 0.8
C#[N+][O-].C=CC/C=C/C(=O)OC>>C=CC[C@@H]1C=NO[C@H]1C(=O)OC  -41.1 ± 0.8  11.9 ± 0.8
C#[N+][O-].C=CC/C=C/C(=O)OC>>COC(=O)/C=C/CC1C=NOC1  -44.9 ± 0.8  14.9 ± 0.8
C#[N+][O-].C=CC/C=C/C(=O)OC>>C=CCC1C=C(OC)OC=[N+]1[O-]  -4.1 ± 0.8  43.6 ± 0.8
C#[N+][O-].C=CC/C=C/C(=O)OC>>C=CC/C=C/C(=O)O/C=N\OC  -24.7 ± 0.8  59.1 ± 0.8
COC(=O)/C=C\c1cccs1.CS>>CO/C(O)=C/C(SC)c1cccs1  2.8 ± 0.9  26.4 ± 0.9
COC(=O)/C=C\c1cccs1.CS>>COC(O)(/C=C\c1cccs1)SC  8.6 ± 0.9  41.0 ± 0.9
COC(=O)/C=C\c1cccs1.CS>>COC(=O)C(Cc1cccs1)SC  -20.4 ± 0.9  51.7 ± 0.9
COC(=O)/C=C/Oc1ccccc1.[SiH4]>>CO/C(=C/COc1ccccc1)O[SiH3]  -23.2 ± 1.0  32.8 ± 1.0
COC(=O)/C=C/Oc1ccccc1.[SiH4]>>CO/C(O)=C/C([SiH3])Oc1ccccc1  0.1 ± 1.0  46.9 ± 1.0
C=C1CCCSC1=O>>C1CSC2=C(C1)CO2  35.2 ± 0.6  58.0 ± 0.6
C=C1CCCSC1=O>>CC(=C=O)CCC=S  28.5 ± 0.6  59.2 ± 0.6
C=C1CCCSC1=O>>C=C(C=O)CCC=S  24.7 ± 0.6  68.3 ± 0.6
C=C1CCCSC1=O>>C=C1CCCS1.[C-]#[O+]  8.8 ± 0.6  73.0 ± 0.6
C=C1CCCSC1=O>>C=CCC(=C)C(O)=S  19.5 ± 0.6  75.2 ± 0.6
C=C1CCCSC1=O>>C=CCC(=C)C(=O)S  18.3 ± 0.6  79.2 ± 2.1